Lowest calculated barriers found (electronic energies, gas phase; relative to separate molecules; products apart, ions in contact; closed-shell steps only)

product, barrier, reaction energy (kcal/mol)

From C=C1CNC[C@](C)(F)[C@@H]1C
C=C1CNCC(=C)C1C.F	63 ± 1	19 ± 1
C=C(F)CNC/C(C)=C\C	76 ± 1	26 ± 1
C[C@H]1[C@@](C)(F)CN2C[C@@]12C	80 ± 1	9 ± 1
C=CCNCC(C)(F)C=C	121 ± 1	27 ± 1

---

From C/N=N\C#CCl.C=C=C1ON1C
C=NN(C#CCl)C/C=C1/ON1C	28 ± 1	-47 ± 1
C=C/C([O-])=N/C.C=[N+]=NC#CCl	30 ± 1	-43 ± 2

---

From CC/C=C/N.NPC(N)=O
CCCC=N.N=C(O)PN	29 ± 1	10 ± 1
CC[C@H](C=N)[C@](N)(O)PN	31 ± 1	3 ± 1